Calculated reaction energies (gas phase, electronic energies; from a machine-learned potential, ±0.5 kcal/mol)

reaction, reaction energy (kcal/mol)
C=C[C@@H](C=O)C[C@H](C=C)C(C)C -> CC(C)C1=CC[C@H](C)[C@@H](C=O)C1 | -26.3
C=C[C@@H](C=O)C[C@H](C=C)C(C)C -> C=CC(CC1=CCOC1)C(C)C | 0.6